Loss of chloromethane, calculated reaction energy and barrier (gas phase, no zero-point energy; products apart; closed-shell steps only; ±0.6 kcal/mol)

(reaction energy, barrier; kcal/mol)
C/C=C/CC(CCl)OCC>>C/C=C/C=C/OCC.CCl  +18.2  107.6
CCC(O)(C#CCl)CCl>>CCC(=O)C#CCl.CCl  +12.9  105.9
COC(Cl)C(C)(C)C#N>>CC(C)(C#N)C=O.CCl  +9.2  76.3
COC(C)(CCl)CCO>>CCl.CO/C(C)=C\CO  +23.7  101.4
C=C(C)C(Cl)(OC)N(C)C>>C=C(C)/C(=N/C)OC.CCl  +13.5  71.7